Calculated reaction energies (electronic energies, gas phase; relative to separate molecules; closed-shell steps only; machine-learned potential, ±3 kJ/mol)

Reactions of C/C=C1/CCOC([SiH3])N1
1. C/C=C(CCO)\N=C\[SiH3]; ΔE = 28 kJ/mol
2. C/C=C(CCO)\N=C/[SiH3]; ΔE = 28 kJ/mol

Reactions of C=CC#CC(F)(Br)N=O
1. C=CC(Br)=C=C(F)N=O; ΔE = -9 kJ/mol
2. C=C=C=C1N(O)C1(F)Br; ΔE = 103 kJ/mol
3. C=CC(F)=C=C(Br)N=O; ΔE = -14 kJ/mol

Reactions of C=Nc1onnc1F.CC1CC1=O
1. CC1CN(c2onnc2F)CC1=O; ΔE = -253 kJ/mol